Calculated reaction energies (gas phase, electronic energies; relative to separate molecules; products apart, ions in contact; closed-shell steps only; from a machine-learned potential)

reaction, reaction energy (kJ/mol)
CC1=COPC(N)=C1>>CC1=CC(N)=POC1  -3 ± 2
CC1=COPC(N)=C1>>C/C(C=O)=C/C(N)=P  75 ± 2
CC1=COPC(N)=C1>>C[C@@H]1[C@H]2OP=C(N)[C@@H]12  46 ± 2
CC1=COPC(N)=C1>>CC1=C[C@@H](N)P2O[C@@H]12  45 ± 2
CC1=COPC(N)=C1>>CC1=CC(=N)POC1  7 ± 2
COCC[NH2+]C(C)(C)C>>C.COCC[NH+]=C(C)C  66 ± 3
CSC(Cl)CBr>>CS/C=C/Br.Cl  80 ± 2
CSC(Cl)CBr>>CSCC(Cl)Br  8 ± 2
CSC(Cl)CBr>>Br.C=C(Cl)SC  81 ± 2
CSC(Cl)CBr>>CCl.S=CCBr  94 ± 2
C=C=C(F)NS.NCC#COCl>>C=CC(F)(NS)OC(Cl)=C=CN  -398 ± 4
N=C1NC(=O)C(=C=S)N1O>>N=C1NC(=O)C(C=S)=[N+]1[O-]  -36 ± 3
N=C1NC(=O)C(=C=S)N1O>>N=C1N=C(C(O)=S)C(=O)N1  -220 ± 3
N=C1NC(=O)C(=C=S)N1O>>NC1=NC(=O)C(=C=S)N1O  0 ± 3
N=C1NC(=O)C(=C=S)N1O>>N=C1N=C(O)C(=C=S)N1O  49 ± 3
N=C1NC(=O)C(=C=S)N1O>>N=C(N=O)NC(=O)C#CS  157 ± 3
N=C1NC(=O)C(=C=S)N1O>>N#CNC(=O)C1=NC1=S.O  67 ± 3
N=C1NC(=O)C(=C=S)N1O>>N=C1NC(=O)C(C#[S+])N1[O-]  145 ± 9
N=C1NC(=O)C(=C=S)N1O>>N=C1N=C([O-])C(C=S)=[N+]1O  53 ± 3
C=C(N)N(O)CCOC>>C/C(N)=N/O.C=COC  -15 ± 3
C=C(N)N(O)CCOC>>COCCN(O)C(C)=N  -42 ± 3
C=C(N)N(O)CCOC>>C=C(N)/N=C\COC.O  -91 ± 3
OC12CN(C1)C2>>C=NCC(=C)O  -153 ± 2
OC12CN(C1)C2>>[CH]N1CC(O)C1  46 ± 2
OC12CN(C1)C2>>OCC12CN1C2  -32 ± 2
OC12CN(C1)C2>>CN1CC(=O)C1  -138 ± 2
OC12CN(C1)C2>>OC1=CCNC1  -190 ± 2
OC12CN(C1)C2>>C1C23C[N+]12C3.[OH-]  304 ± 2
COCC(C)=N.O=C1SN2NC12>>C=C(COC)N/[S+]=C(\O)C1[N-]N1  163 ± 4
COCC(C)=N.O=C1SN2NC12>>COC/C(C)=N/C1C(=O)NN1S  -103 ± 4
CC/N=N\CC(C)(N)S>>CC/N=N\CC(C)=N.S  65 ± 3
CC/N=N\CC(C)(N)S>>C=NNCC.CC(=N)S  41 ± 3
CC/N=N\CC(C)(N)S>>CCNN1CC(C)(N)S1  27 ± 3
COC(=O)O[C@@H]1OCC[C@H]1C>>CC1=COCC1.COC(=O)O  75 ± 2
COC(=O)O[C@@H]1OCC[C@H]1C>>C=C[C@@H](C)[C@@H](O)OC(=O)OC  27 ± 2
COC(=O)O[C@@H]1OCC[C@H]1C>>C.CC(C=O)CC=O.O=C=O  9 ± 2
C=C=C=C1/C(=N\C)C1S>>C=C=C=C=C(C=S)NC  -109 ± 3
NP1ONCC(CF)N1O>>N=PONCC(CF)NO  85 ± 3
NP1ONCC(CF)N1O>>N=PN(O)C(CF)CNO  97 ± 3
NP1ONCC(CF)N1O>>C=C1CNOP(N)N1O.F  35 ± 3